Easiest reactions found, calculated (gas phase, electronic energies; products apart; ±3 kJ/mol)

reaction, reaction energy, barrier (kJ/mol)
O=C=C(C#CF)CSCCl -> C=C(C#CF)C=O.S=CCl | 80 | 201
CC#CC(/N=C/Br)(OC)SC -> C=S.CC#C/C(=N/CBr)OC | 73 | 160
CC#CC(/N=C/Br)(OC)SC -> C=O.CC#C/C(=N/CBr)SC | 25 | 194
CC#CC(/N=C/Br)(OC)SC -> CC=C=C(OC)SC.N#CBr | 51 | 200